Ring opening, calculated barrier and reaction energy (electronic energies, gas phase)

barrier, reaction energy in kJ/mol
O=CC1(Cl)PC(O)=C1Cl>>O=C/C(Cl)=C(/Cl)C(O)=P  94 ± 3  27 ± 3
NC1(/C=C/S)C=NC1>>C=N/C=C(N)\C=C\S  104 ± 2  -64 ± 2
C/C=N/C1=CC(C)P1C>>C/C=C/C(/N=C/C)=P/C  104 ± 3  -3 ± 3
CCOC1(N)NCCS1>>CCO/C(N)=[NH+]\CC[S-]  111 ± 3  101 ± 3
CC[C@H]1N=C[C@@H]1C=C=N>>CC/C=N/C=C/C=C=N  115 ± 3  -51 ± 3
ClC1=C=COC(Br)N1>>[O-]C=C=C(Cl)/[NH+]=C/Br  125 ± 2  80 ± 3
C[C@H]1C=C[C@H]1CO>>C/C=C/C=C\CO  144 ± 1  -50 ± 1
NC1(/C=C/S)C=NC1>>C=N/C=C(N)/C=C/S  145 ± 2  -75 ± 2
NC1(N)CC=CC1=O>>C=C/C=C(/[O-])C(N)=[NH2+]  172 ± 2  114 ± 3
O=N[C@]12C[C@@H](Cl)C[C@H]1CO2>>O=[N+]=C1C[C@@H](Cl)C[C@H]1C[O-]  212 ± 9  153 ± 9